Lowest calculated barriers found (gas phase, no zero-point energy; products apart; closed-shell steps only; from a machine-learned potential)

reaction, barrier, reaction energy (kcal/mol)
CC1SCCCN1O >> CC1N=CCCS1.O  59 ± 1  -23 ± 1
CC1SCCCN1O >> C=CN(O)CCCS  62 ± 1  21 ± 1
CC1SCCCN1O >> CC1=NCCCS1.O  63 ± 1  -30 ± 1
CC1SCCCN1O >> CCN(O)CCC=S  69 ± 1  19 ± 1
CC1SCCCN1O >> C=CCN(O)C(C)S  81 ± 2  22 ± 1
CC1SCCCN1O >> C1=NCCCS1.CO  89 ± 2  -10 ± 1
CC1SCCCN1O >> CCSCCCN=O  107 ± 1  22 ± 1
CC1SCCCN1O >> CCCSC(C)N=O  107 ± 1  20 ± 1